Calculated reactions and barriers (electronic energies, gas phase; reactants and products apart; machine-learned potential)

reactant: CC[CH:3]([N:2](C#[CH:1])CCO)[SH:4]
product: CC[CH:3]=[S:4].OCC[N:2]=C=[CH2:1]
bonds: broken N2–C3, S4–H5; formed C1–H5
barrier: 29 ± 1 kcal/mol
reaction energy: 5 ± 1 kcal/mol

reactant: C[CH2:4][CH:3](S)[N:2](C#[CH:1])CCO
product: C/[CH:4]=[CH:3]/S.OCC[N:2]=C=[CH2:1]
bonds: broken N2–C3, C4–H5; formed C1–H5
barrier: 52 ± 1 kcal/mol
reaction energy: 6 ± 1 kcal/mol

reactant: C#CN(CCO)[CH:1]([SH:2])[CH2:3]C
product: C#CN(CCO)/[CH:1]=[CH:3]/C.[SH2:2]
bonds: broken C1–S2, C3–H4; formed S2–H4
barrier: 55 ± 1 kcal/mol
reaction energy: 20 ± 1 kcal/mol

reactant: CCC(S)N(C#[CH:1])CC[OH:2]
product: CCC(S)N1[C][CH2:1][O:2]CC1
bonds: broken O2–H3; formed C1–O2, C1–H3
barrier: 55 ± 1 kcal/mol
reaction energy: 0 ± 1 kcal/mol

reactant: CCC(S)N(C#[CH:1])C[CH2:2]O
product: CC[C@H](S)N1[C][CH2:1][C@@H:2](O)C1
bonds: broken C2–H3; formed C1–C2, C1–H3
barrier: 57 ± 1 kcal/mol
reaction energy: -7 ± 1 kcal/mol

reactant: CCC(S)N(CC[OH:3])[C:2]#[CH:1]
product: CCC(S)N1CC[O:3][C:2]1=[CH2:1]
bonds: broken O3–H4; formed C1–H4, C2–O3
barrier: 63 ± 1 kcal/mol
reaction energy: -34 ± 1 kcal/mol

* * *

reactant: N[C:1]#CSC[SH:2]
product: N[CH:1]1[C]SC[S:2]1
bonds: broken S2–H3; formed C1–S2, C1–H3
barrier: 28 ± 1 kcal/mol
reaction energy: 7 ± 1 kcal/mol

reactant: NC#[C:1]SC[SH:2]
product: N[C][CH:1]1SC[S:2]1
bonds: broken S2–H3; formed C1–S2, C1–H3
barrier: 37 ± 1 kcal/mol
reaction energy: 9 ± 1 kcal/mol

reactant: N[C:1]#C[S:2][CH2:3]S
product: N[C:1](=C=[S:2])[CH2:3]S
bonds: broken S2–C3; formed C1–C3
barrier: 48 ± 2 kcal/mol
reaction energy: -14 ± 1 kcal/mol

reactant: SCSC#[C:2][NH2:1]
product: SCS[C][CH:2]=[NH:1]
bonds: broken N1–H3; formed C2–H3
barrier: 74 ± 1 kcal/mol
reaction energy: 24 ± 1 kcal/mol

* * *

reactant: CN1O[C:4](=[CH2:3])S1.OC(C#[CH:1])=[CH2:2]
product: CN1O[C:4]2(S1)[CH:1]=C=C(O)[CH2:2][CH2:3]2
bonds: formed C1–C4, C2–C3
barrier: 38 ± 1 kcal/mol
reaction energy: -20 ± 1 kcal/mol

* * *

reactant: C=C(S)C[C@H](P)[C@H:1]([OH:2])[Cl:3]
product: C=C(S)CC(P)[CH:1]=[O:2].[ClH:3]
bonds: broken C1–Cl3, O2–H4; formed Cl3–H4
barrier: 33 ± 1 kcal/mol
reaction energy: 9 ± 1 kcal/mol

reactant: C=C(S)C[C@H:1](P)[C@H:2](O)[Cl:3]
product: C=C(S)C/[C:1](P)=[CH:2]\O.[ClH:3]
bonds: broken C1–H4, C2–Cl3; formed Cl3–H4
barrier: 48 ± 1 kcal/mol
reaction energy: 16 ± 1 kcal/mol

reactant: P[C@@H](C[C:2](S)=[CH2:1])[C@@H](Cl)[OH:3]
product: P[C@H]1C[C@@:2](S)([CH3:1])[O:3][C@@H]1Cl
bonds: broken O3–H4; formed C1–H4, C2–O3
barrier: 50 ± 1 kcal/mol
reaction energy: -11 ± 1 kcal/mol

reactant: O[C@H](Cl)[C@@H](P)CC(=[CH2:1])[SH:2]
product: O[C@H](Cl)[C@@H](P)CC([CH3:1])=[S:2]
bonds: broken S2–H3; formed C1–H3
barrier: 56 ± 1 kcal/mol
reaction energy: -5 ± 1 kcal/mol

reactant: C=[C:1]([SH:2])[CH2:3][C@H](P)[C@H](O)Cl
product: C=[C:1]=[S:2].O[C@H](Cl)[C@@H](P)[CH3:3]
bonds: broken C1–C3, S2–H4; formed C3–H4
barrier: 84 ± 1 kcal/mol
reaction energy: 23 ± 1 kcal/mol